Calculated relative energies of isomers, kcal/mol (gas phase, electronic energies; best shapes found; ±0.5 kcal/mol)

C/C=C/C(Cl)CO < C=CCC(Cl)CO < CC/C=C(/Cl)CO < OCC/C=C\CCl < OCC(Cl)C1CC1 < OC(CCl)C1CC1
0.0, 2.2, 3.1, 4.3, 7.1, 7.4

N#CC(O)CCl < N#CC(Cl)CO < N=C1OCC1Cl < OCC=C=NCl
0.0, 1.6, 13.9, 49.8

CN1C(=O)[C@]2(F)CC[C@H]1C2 < CC1CC=C(F)C(=O)N1C < CC1C=CC(F)=C(O)N1C < C/N=C(\C)C/C=C(/F)C=O < C=[N+]1C([O-])=C(F)CCC1C < CC1=[N+](C)C([O-])=C(F)CC1 < CC1C=CC(F)=C([O-])[NH+]1C
0.0, 8.8, 33.1, 40.3, 44.6, 45.0, 45.1

O=C1C(=S)C=C1O < O=CC1=C(S)C1=O < O=C1SC1=C=CO < O=C1SC1C#CO < O=C=C(S)C#CO < O=C1C(O)=C=C1S < O=C=C1C(O)=C1S
0.0, 22.0, 28.9, 32.9, 33.4, 49.1, 58.3